[1,3] hydrogen shift, calculated (gas phase, electronic energies; closed-shell steps only; machine-learned potential)

barrier, reaction energy in kcal/mol
CP(C)C(CC=O)CC(N)=O → CP(C)C(CC=O)CC(=N)O: 46.7 ± 0.8, 13.5 ± 0.8
C=C=C=C(C)N=C=CC → C=C=C=C(C)/N=C\C=C: 72.7 ± 0.6, -8.2 ± 0.6
C#CC1C[NH+]1C(C)=O → C#CC1C/[N+]1=C(\C)O: 41.7 ± 0.6, 1.7 ± 0.6
N#CCCCCC=O → N#CCCC/C=C/O: 70.7 ± 0.6, 8.1 ± 0.6
CC(=C=O)C(N)Cl → C/C(C=O)=C(\N)Cl: 56.5 ± 0.5, -6.8 ± 0.5
CC(C)(C)CC(CC=O)C(N)=O → CC(C)(C)CC(CC=O)C(=N)O: 52.2 ± 0.9, 15.1 ± 0.8
CC(C)C(CC=O)CS(C)(=O)=O → CC(C)C(C=S(C)(=O)O)CC=O: 71.7 ± 0.8, 46.8 ± 0.9
C=C(NS)N(C)C#N → C=C([N-]S)[NH+](C)C#N: 57.2 ± 0.6, 53.4 ± 0.6
O=CCCCCC(=O)O → O=C(O)CCC/C=C/O: 71.2 ± 0.4, 8.7 ± 0.4
O=CCCCB(O)O → O/C=C/CCB(O)O: 73.2 ± 0.6, 10.9 ± 0.6
CS(=O)(=O)C(CC=O)CCN → CS(=O)(O)=C(CC=O)CCN: 69.3 ± 0.8, 40.9 ± 0.8
CCC(Cl)N=C=C(F)NN → CCC(Cl)/N=C/C(F)=N/N: 41.4 ± 0.7, -35.6 ± 0.7
N=C[C@@H]1C[C@@H](Cl)OCO1 → N/C=C1\CC(Cl)OCO1: 97.6 ± 0.7, 2.4 ± 0.6